Easiest reactions found, calculated (gas phase, electronic energies; products apart; closed-shell steps only; from a machine-learned potential)

reaction, barrier, reaction energy (kcal/mol)
O=C(O)/C=C\P>>OC(O)=CC=P,26 ± 1,17 ± 1
O=C(O)/C=C\P>>O.O=C=CC=P,48 ± 1,33 ± 1
O=C(O)/C=C\P>>O=C(O)C1CP1,50 ± 2,-5 ± 1
O=C(O)/C=C\P>>OC1=CCPO1,51 ± 1,-1 ± 1
O=C(O)/C=C\P>>O=c1cc[pH]o1.[H][H],72 ± 1,12 ± 1
O=C(O)/C=C\P>>O=C(O)CC=P,73 ± 1,2 ± 1
O=C(O)/C=C\P>>OC(O)=C=CP,79 ± 1,45 ± 1
FC(F)(F)O/C=C/P>>FC(F)(F)OC1CP1,53 ± 2,0 ± 1
Nc1ccc(/C=C/P)cc1>>N=C1C=CC(/C=C/P)=CC1,81 ± 1,27 ± 1